Computed reactions, easiest found (electronic energies, gas phase; reactants and products apart; closed-shell steps only; machine-learned potential)

reaction, barrier, reaction energy (kJ/mol)
C[C@@H]1ON=C[C@@](O)(CCl)O1 -> CC=O.O=N/C=C(/O)CCl | 192 ± 3 | +135 ± 3
C[C@@H]1ON=C[C@@](O)(CCl)O1 -> CC(O)O/N=C\C(=O)CCl | 199 ± 3 | +11 ± 3
C[C@@H]1ON=C[C@@](O)(CCl)O1 -> C[C@@H]1ON=C[C@](Cl)(CO)O1 | 260 ± 3 | +1 ± 3
C[C@@H]1ON=C[C@@](O)(CCl)O1 -> C=COC(O)(CCl)CN=O | 284 ± 3 | +137 ± 3
C[C@@H]1ON=C[C@@](O)(CCl)O1 -> C[C@@H]1ON[C][C@@](O)(CCl)O1 | 326 ± 3 | +146 ± 3
C=CC(C)=C=C(C)/C(O)=C/N -> CC1=CC/C1=C(C)\C(O)=C\N | 183 ± 3 | -13 ± 3
CC/C(F)=C(/N)C(O)=C=O -> C/C=C(F)/C(N)=C(/O)C=O | 94 ± 3 | -96 ± 3
CC/C(F)=C(/N)C(O)=C=O -> NC1=C(F)CCC1(O)C=O | 195 ± 3 | -122 ± 3
CC/C(F)=C(/N)C(O)=C=O -> CC/C(F)=C1/NC1(O)C=O | 240 ± 9 | +52 ± 3
C/N=C(\Br)NN1C=CC1 -> Br.CN=C=NN1C=CC1 | 123 ± 3 | +100 ± 3
C/N=C(\Br)NN1C=CC1 -> CN(C(=N)Br)C1C=NC1 | 131 ± 3 | -113 ± 3
C/N=C(\Br)NN1C=CC1 -> CN1[C@@H](Br)NN2C=C[C@@H]21 | 220 ± 3 | -21 ± 3
C/N=C(\Br)NN1C=CC1 -> C/N=C(/N)Br.C1=CN=C1 | 255 ± 9 | +103 ± 3
CC#CC(=C\NC)/C=C/O -> C/C=C1\C(=C/NC)C1C=O | 262 ± 3 | +40 ± 3
O[C@@H]1PO[C@]1(Cl)CF -> O=C(CF)C(O)PCl | 233 ± 2 | -64 ± 2
O[C@@H]1PO[C@]1(Cl)CF -> O=C(CCl)C(O)PF | 237 ± 3 | -77 ± 2
O[C@@H]1PO[C@]1(Cl)CF -> O/C=C(/Cl)CF.O=P | 240 ± 2 | +87 ± 2
C=C1CC[C@@](C)(O)C[C@@H]1C -> C=C1CC=C(C)CC1C.O | 300 ± 2 | +60 ± 2
C=C1CC[C@@](C)(O)C[C@@H]1C -> C=C1CCC(C)=CC1C.O | 309 ± 2 | +61 ± 2
C=C1CC[C@@](C)(O)C[C@@H]1C -> C[C@@]1(O)CC[C@H]2C[C@@]2(C)C1 | 328 ± 9 | +37 ± 2
C=C1CC[C@@](C)(O)C[C@@H]1C -> C=CCCC(C)(O)/C=C/C | 358 ± 9 | +109 ± 2
C=C1CC[C@@](C)(O)C[C@@H]1C -> C=C(CCC(C)=O)C(C)C | 364 ± 2 | +41 ± 2
C=C1CC[C@@](C)(O)C[C@@H]1C -> C.C=C1CCC(=O)CC1C | 366 ± 2 | +41 ± 2
C=C1CC[C@@](C)(O)C[C@@H]1C -> C=C(CC)C(C)CC(C)=O | 375 ± 2 | +40 ± 2
C=C1CC[C@@](C)(O)C[C@@H]1C -> C[C@H]1[C@H]2[C@]1(C)CC[C@@]2(C)O | 383 ± 9 | +49 ± 2
C=C1CC[C@@](C)(O)C[C@@H]1C -> C[C@H]1C[C@]2(O)CC[C@@]1(C)C2 | 395 ± 2 | -26 ± 2
C=NC(=S)N=S.CCN(N)CF -> CCN(CF)[NH2+]C/N=C(\[S-])N=S | 26 ± 9 | -55 ± 9
C=NC(=S)N=S.CCN(N)CF -> NN(CF)CCC/N=C(\S)N=S | 170 ± 9 | -92 ± 9